[1,5] shift of a group: 12 computed examples (electronic energies, gas phase; closed-shell steps only)

(barrier, reaction energy; kcal/mol)
COc1ccn(N)c1C → COC1=CC=NC1(C)N: 56 ± 1, -16 ± 1
CC/C(COC)=C(\C)C(C)=S → C=C(CC)/C(C)=C(/C)SOC: 65 ± 2, 9 ± 1
CO/C(=N\C#CCP)SC → CSC(=O)N=C=C(C)CP: 56 ± 1, -31 ± 1
C/C(=C/C=N)SN → CC(=S)/C=C\NN: 65 ± 2, 6 ± 1
CC/C(=C/F)C1=NC(S)[SiH2]1 → CC/C(=C1/N=C[SiH2]1)C(F)S: 66 ± 1, 4 ± 1
C=C/C(C)=C(/CBr)OC → CC/C=C(/C)C(=O)CBr: 56 ± 1, -20 ± 1
CN1NCC(=C=O)CO1 → C/N=[NH+]/CC1=C([O-])OC1: 51 ± 1, 9 ± 1
C/C=C(C)\C=C(\[SiH2]C)N(C)S → C/N=C(/C=C(/C)C(C)S)[SiH2]C: 32 ± 1, -13 ± 1
C/C=C(C)\C=C(\[SiH2]C)N(C)S → C[SiH2]C(/C=C(/C)C(C)C)=N\S: 62 ± 1, -12 ± 1
C=C(O)/N=C/C1(C)[BH2-][SH+]1 → CC1=CN=C(O)C[SH+][BH2-]1: 44 ± 2, -9 ± 1
O=C=NC1=C=CC=CC1 → O=C=NC1C=CC#CC1: 69 ± 1, 17 ± 1
C=NC#CCOCCO → C=C=C=NCOCCO: 68 ± 1, -1 ± 1